Isomers by computed energy, kcal/mol (gas phase, no zero-point energy; best shapes found; from a machine-learned potential, ±0.6 kcal/mol)

isomer,energy
NC(=O)CCCCO,0
CCC(CO)C(=N)O,13
N=C(O)CCCCO,14
N[C@]1(O)CC[C@H]1CO,27